Computed reactions and barriers (gas phase, no zero-point energy; products apart; from a machine-learned potential, ±0.5 kcal/mol)

COP(C)[CH:1]([OH:2])[OH:3] → COP(C)[CH:1]=[O:3].[OH2:2] (loss of water): broken C1-O2, O3-H4; formed O2-H4; barrier 47 kcal/mol, ΔE 11 kcal/mol

C[O:1][P:2](C(O)O)[CH3:3] → C[OH:1].OC(O)[P:2]=[CH2:3] (loss of methanol): broken O1-P2, C3-H4; formed O1-H4; barrier 63 kcal/mol, ΔE 41 kcal/mol

CO[P:1](C)[CH:2](O)[OH:3] → CO[P:1](C)(=[CH:2]O)[OH:3] ([1,2] shift of a group): broken C2-O3; formed P1-O3; barrier 72 kcal/mol, ΔE 7 kcal/mol

COP(C)[CH:1](O)[OH:2] → COP(C)[C:1](O)=[O:2].[H:3][H:4] (loss of hydrogen): broken C1-H3, O2-H4; formed H3-H4; barrier 83 kcal/mol, ΔE 8 kcal/mol